Easiest reactions found, calculated (gas phase, electronic energies; relative to separate molecules; products apart, ions in contact; closed-shell steps only; from a machine-learned potential)

{
  "reactant": "C=NC(C)(O)C(=C=NC)CN",
  "reactions_kcal_mol": [
    {
      "product": "CN=C=C(C=N)C(C)(O)NC",
      "barrier": 48.5,
      "reaction_energy": -2.5,
      "error": 0.8
    },
    {
      "product": "C=N.CN=C=C(CN)C(C)=O",
      "barrier": 49.0,
      "reaction_energy": 8.4,
      "error": 0.8
    },
    {
      "product": "C#N.C/N=C\\C(CN)=C(/C)O",
      "barrier": 49.8,
      "reaction_energy": 3.2,
      "error": 0.8,
      "type": "loss of hydrogen cyanide"
    },
    {
      "product": "C=NC(C)=O.CN=C=CCN",
      "barrier": 63.9,
      "reaction_energy": 13.6,
      "error": 0.8
    },
    {
      "product": "C=NC(=C)O.CNC#CCN",
      "barrier": 71.7,
      "reaction_energy": 41.6,
      "error": 0.8
    }
  ]
}

---

{
  "reactant": "CN1N/C1=N/F.NCCN=S",
  "reactions_kcal_mol": [
    {
      "product": "CN1N=C1N(F)SNCCN",
      "barrier": 9.1,
      "reaction_energy": -23.1,
      "error": 2.2,
      "type": "addition"
    },
    {
      "product": "C/N=C1/N/S(=N\\CCN)N1F",
      "barrier": 12.1,
      "reaction_energy": -40.5,
      "error": 2.1
    }
  ]
}

---

{
  "reactant": "CC(C)(C)SC(F)CN",
  "reactions_kcal_mol": [
    {
      "product": "CC(C)(C)S/C=C/N.F",
      "barrier": 55.9,
      "reaction_energy": 7.8,
      "error": 0.6,
      "type": "loss of hydrogen fluoride"
    },
    {
      "product": "C=C(C)C.NCC(F)S",
      "barrier": 63.6,
      "reaction_energy": 22.2,
      "error": 0.7
    },
    {
      "product": "CC(C)(C)S[C-](F)C[NH3+]",
      "barrier": 65.2,
      "reaction_energy": 62.2,
      "error": 0.6,
      "type": "[1,3] hydrogen shift"
    },
    {
      "product": "CC(C)C.NCC(F)=S",
      "barrier": 73.1,
      "reaction_energy": 15.5,
      "error": 2.1
    }
  ]
}

---

{
  "reactant": "CCC1CP(C)C(C)=CP1",
  "reactions_kcal_mol": [
    {
      "product": "CC[C@H]1CP(C)[C@@]2(C)CP12",
      "barrier": 49.8,
      "reaction_energy": -5.8,
      "error": 2.1
    },
    {
      "product": "CCC1CP2(C)=C(C)CP12",
      "barrier": 53.8,
      "reaction_energy": 38.9,
      "error": 0.7
    },
    {
      "product": "C.CCC1CP=C(C)C=P1",
      "barrier": 66.8,
      "reaction_energy": 16.9,
      "error": 0.7,
      "type": "loss of methane"
    },
    {
      "product": "CCC(C)/P=C\\C(C)=P\\C",
      "barrier": 85.6,
      "reaction_energy": 22.4,
      "error": 0.7
    },
    {
      "product": "CC.CC1=CP=CCP1C",
      "barrier": 87.7,
      "reaction_energy": 20.0,
      "error": 2.1,
      "type": "loss of ethane"
    },
    {
      "product": "CC/C=P\\C=C(\\C)P(C)C",
      "barrier": 94.2,
      "reaction_energy": 18.7,
      "error": 0.7
    },
    {
      "product": "C[C@H]1[C@H]2CP(C)[C@]1(C)CP2",
      "barrier": 103.5,
      "reaction_energy": -11.8,
      "error": 0.8
    }
  ]
}

---

{
  "reactant": "C=NC(F)Br.CC1=NCC1",
  "reactions_kcal_mol": [
    {
      "product": "CC1=[N+](C/N=C/F)CC1.[Br-]",
      "barrier": 9.8,
      "reaction_energy": -20.2,
      "error": 0.8
    },
    {
      "product": "CC1(C/N=C(/F)Br)CCN1",
      "barrier": 28.2,
      "reaction_energy": -24.7,
      "error": 0.7,
      "type": "addition"
    },
    {
      "product": "CC1(C/N=C(\\F)Br)CCN1",
      "barrier": 31.3,
      "reaction_energy": -22.4,
      "error": 0.7,
      "type": "addition"
    },
    {
      "product": "CN([C@H](F)Br)[C@]1(C)CC=N1",
      "barrier": 33.0,
      "reaction_energy": -20.4,
      "error": 0.8,
      "type": "addition"
    },
    {
      "product": "CN([C@H](F)Br)[C@@]1(C)CC=N1",
      "barrier": 33.3,
      "reaction_energy": -18.9,
      "error": 0.8,
      "type": "addition"
    },
    {
      "product": "C[C@]1(CN[C@H](F)Br)CC=N1",
      "barrier": 35.2,
      "reaction_energy": -24.2,
      "error": 0.7,
      "type": "addition"
    }
  ]
}

---

{
  "reactant": "O[C@]12C=C(F)[C@H]1N(Cl)O2",
  "reactions_kcal_mol": [
    {
      "product": "O=N[C@H]1C(O)=C[C@@]1(F)Cl",
      "barrier": 23.6,
      "reaction_energy": -25.7,
      "error": 0.7
    },
    {
      "product": "OC1=CC(F)=CN(Cl)O1",
      "barrier": 28.7,
      "reaction_energy": -26.8,
      "error": 0.8,
      "type": "ring opening"
    },
    {
      "product": "C=C(F)C1C(=O)ON1Cl",
      "barrier": 56.2,
      "reaction_energy": -30.5,
      "error": 0.7
    }
  ]
}

---

{
  "reactant": "CCC#C[C@](C)(F)[C@@]1(N)C=N1",
  "reactions_kcal_mol": [
    {
      "product": "CCC#CC(C)(F)C(=N)C=N",
      "barrier": 26.3,
      "reaction_energy": -24.4,
      "error": 2.2
    },
    {
      "product": "[CH]/N=C(/N)C(C)(F)C#CCC",
      "barrier": 37.6,
      "reaction_energy": 12.0,
      "error": 0.8,
      "type": "ring opening"
    },
    {
      "product": "CCC#CC(C)(F)C(N)=C=N",
      "barrier": 53.2,
      "reaction_energy": -10.9,
      "error": 0.8
    },
    {
      "product": "CCC=C=C(C)F.N=C1C=N1",
      "barrier": 65.4,
      "reaction_energy": 31.8,
      "error": 0.8
    }
  ]
}

---

{
  "reactant": "C/C=C(/C)O.C[SiH2]C(N)=O",
  "reactions_kcal_mol": [
    {
      "product": "C=C(O)CC.C[SiH2]C(=N)O",
      "barrier": 38.4,
      "reaction_energy": 10.8,
      "error": 0.7
    },
    {
      "product": "CCC(C)(O)OC(=N)[SiH2]C",
      "barrier": 43.4,
      "reaction_energy": -9.4,
      "error": 0.7,
      "type": "addition"
    },
    {
      "product": "C=C[C@](C)(O)[C@](N)(O)[SiH2]C",
      "barrier": 44.6,
      "reaction_energy": 4.8,
      "error": 0.7,
      "type": "addition"
    },
    {
      "product": "C[SiH2]C(=N)O[C@H](C)[C@H](C)O",
      "barrier": 49.3,
      "reaction_energy": -3.9,
      "error": 0.7,
      "type": "addition"
    },
    {
      "product": "C=C(O)[C@H](C)O[C@@H](N)[SiH2]C",
      "barrier": 57.1,
      "reaction_energy": 12.9,
      "error": 0.7,
      "type": "addition"
    }
  ]
}